Calculated reaction energies (electronic energies, gas phase; reactants and products apart; closed-shell steps only)

reactant: C=C(O)[C@H]1CCCNC[C@H]1O
product: C=C=C1CCCNCC1O.O
reaction energy: 33.0 ± 0.8 kcal/mol

reactant: C=C(O)[C@H]1CCCNC[C@H]1O
product: C=C(O)CCCCNCC=O
reaction energy: 13.4 ± 0.8 kcal/mol

reactant: C=C(O)[C@H]1CCCNC[C@H]1O
product: C=C=O.OC1CCCCNC1
reaction energy: 21.6 ± 0.8 kcal/mol

reactant: C=C(O)[C@H]1CCCNC[C@H]1O
product: O[C@H]1CO[C@@H]2CNCCC[C@H]12
reaction energy: 0.2 ± 0.8 kcal/mol

---

reactant: O=c1ccn(-c2ccco2)cc1
product: C=C=CC(=O)n1ccc(=O)cc1
reaction energy: 17.7 ± 0.9 kcal/mol

reactant: O=c1ccn(-c2ccco2)cc1
product: O=C1/C=C\N=C=C/C=C\O/C=C\1
reaction energy: 59.1 ± 0.8 kcal/mol

---

reactant: CC(=O)CN(C=O)CC(=O)O
product: CC1=CN(C=O)CC(O)(O)O1
reaction energy: 11.2 ± 0.8 kcal/mol

reactant: CC(=O)CN(C=O)CC(=O)O
product: C/C(O)=C\N(C=O)CC(=O)O
reaction energy: 12.8 ± 0.8 kcal/mol

reactant: CC(=O)CN(C=O)CC(=O)O
product: C=C(O)CN(C=O)CC(=O)O
reaction energy: 10.9 ± 0.8 kcal/mol

reactant: CC(=O)CN(C=O)CC(=O)O
product: CC(=O)CN(C=O)C=C=O.O
reaction energy: 41.5 ± 0.8 kcal/mol

---

reactant: O=C(O)/N=C1\NO1
product: O=c1nc(O)o[nH]1
reaction energy: -32.5 ± 0.5 kcal/mol

reactant: O=C(O)/N=C1\NO1
product: O=C=NC(=O)NO
reaction energy: -30.9 ± 0.5 kcal/mol

---

reactant: C#CCN(C=O)CS
product: C#CCNCSC=O
reaction energy: 9.8 ± 0.6 kcal/mol

reactant: C#CCN(C=O)CS
product: O=CN1C=CCSC1
reaction energy: -36.4 ± 0.6 kcal/mol

reactant: C#CCN(C=O)CS
product: C=C1CN(C=O)CS1
reaction energy: -31.3 ± 0.6 kcal/mol

reactant: C#CCN(C=O)CS
product: C=C=CO/C=N\CS
reaction energy: 21.9 ± 0.6 kcal/mol

---

reactant: O=CN(Cc1cccs1)CC1CC1
product: C=C1SC=CC1O/C=N/CC1CC1
reaction energy: 37.3 ± 0.9 kcal/mol

reactant: O=CN(Cc1cccs1)CC1CC1
product: C=CCCN(C=O)Cc1cccs1
reaction energy: -4.8 ± 0.9 kcal/mol

---

reactant: C=C1C(=S)C1N.CS/C(S)=C\S
product: C=C1[C@H](N)[C@@]1(S)[C@H](S)C(=S)SC
reaction energy: -39.6 ± 0.8 kcal/mol

reactant: C=C1C(=S)C1N.CS/C(S)=C\S
product: C=C1[C@H](N)[C@H]1S[C@@H](S)C(=S)SC
reaction energy: -36.3 ± 0.8 kcal/mol

reactant: C=C1C(=S)C1N.CS/C(S)=C\S
product: C=C1[C@H](N)[C@]1(S)[C@@H](S)C(=S)SC
reaction energy: -38.1 ± 0.8 kcal/mol

reactant: C=C1C(=S)C1N.CS/C(S)=C\S
product: CS[C@]1(S)SC2=C(C[C@@H]1S)[C@@H]2N
reaction energy: -29.1 ± 0.8 kcal/mol

---

reactant: Cl[C@H]1NN2P[C@H]12.O=C1CSC1O
product: O=C(C[N+]12NC(Cl)C1P2)C(O)[S-]
reaction energy: 11.7 ± 0.8 kcal/mol

---

reactant: CC(C)(C)CN(C=O)CCCO
product: C=CCO.CC(C)(C)CNC=O
reaction energy: 19.9 ± 0.8 kcal/mol

reactant: CC(C)(C)CN(C=O)CCCO
product: CC(C)(C)C.O=C=NCCCO
reaction energy: 8.5 ± 0.8 kcal/mol

reactant: CC(C)(C)CN(C=O)CCCO
product: C=O.CCN(C=O)CC(C)(C)C
reaction energy: 18.3 ± 0.8 kcal/mol

reactant: CC(C)(C)CN(C=O)CCCO
product: CCC(C)(C)N(C=O)CCCO
reaction energy: 3.0 ± 0.8 kcal/mol

---

reactant: O=CN(C[SiH3])CCC(=O)O
product: C=CC(=O)O.O=CNC[SiH3]
reaction energy: 20.4 ± 0.7 kcal/mol

reactant: O=CN(C[SiH3])CCC(=O)O
product: C=CC(=O)O.O/C=N\C[SiH3]
reaction energy: 34.1 ± 0.7 kcal/mol

reactant: O=CN(C[SiH3])CCC(=O)O
product: C=[SiH2].O=C(O)CC/N=C/O
reaction energy: 45.2 ± 0.7 kcal/mol

reactant: O=CN(C[SiH3])CCC(=O)O
product: CCN(C=O)C[SiH3].O=C=O
reaction energy: -5.0 ± 0.7 kcal/mol

reactant: O=CN(C[SiH3])CCC(=O)O
product: O.O=C=CCN(C=O)C[SiH3]
reaction energy: 38.2 ± 0.7 kcal/mol

reactant: O=CN(C[SiH3])CCC(=O)O
product: O=C(O)CCNC[SiH3].[C-]#[O+]
reaction energy: 16.9 ± 0.7 kcal/mol

---

reactant: O=CN(CCCO)COC(F)(F)F
product: C=O.CCN(C=O)COC(F)(F)F
reaction energy: 22.1 ± 0.9 kcal/mol

reactant: O=CN(CCCO)COC(F)(F)F
product: COC(F)(F)F.O=C=NCCCO
reaction energy: 15.4 ± 0.9 kcal/mol

---

reactant: C=C(C)[C@](C)(CC)C[C@@H](C)O
product: CC[C@]1(C)C[C@@H](C)OC[C@@H]1C
reaction energy: -12.5 ± 0.5 kcal/mol

reactant: C=C(C)[C@](C)(CC)C[C@@H](C)O
product: C.C=C(C)C(C)(CC)CC=O
reaction energy: 11.3 ± 0.4 kcal/mol

reactant: C=C(C)[C@](C)(CC)C[C@@H](C)O
product: C.C=C(C)C(C)(/C=C/O)CC
reaction energy: 21.5 ± 0.4 kcal/mol